Computed reactions and their energies (gas phase, no zero-point energy; reactants and products apart; machine-learned potential)

# C/C=C/[C@@H](C)C[C@@H](C)O

| product | reaction energy (kcal/mol) |
|---|---|
| CC[C@@H]1O[C@H](C)C[C@@H]1C | -12.9 ± 0.4 |
| C/C=C/C(C)C.CC=O | 11.3 ± 0.4 |
| C=CC.C=CCC(C)O | 22.7 ± 0.4 |


# O=C1COPO1

| product | reaction energy (kcal/mol) |
|---|---|
| O=CCOP=O | 0.2 ± 0.4 |
| C=O.O=P.[C-]#[O+] | 59.9 ± 0.4 |
| O=C=COPO | 34.3 ± 0.4 |
| OC1=COPO1 | 24.8 ± 0.4 |


# C/C=C1/CC1=N.C=N/C(Cl)=C\F

| product | reaction energy (kcal/mol) |
|---|---|
| C/C=C1/C[C@@]12NCN=C(Cl)[C@@H]2F | -57.8 ± 0.8 |
| C[C@@H]1CN=C(Cl)[C@H](F)[C@@]12CC2=N | -62.1 ± 0.8 |
| C[C@@H]1[C@H](F)C(Cl)=NC[C@@]12CC2=N | -63.2 ± 0.8 |
| CC(CN/C(Cl)=C\F)C1=CC1=N | -23.9 ± 0.8 |
| C=C[C@@]1([C@](Cl)(CF)N=C)CC1=N | -36.7 ± 0.8 |